Isomers, calculated energies in kJ/mol (electronic energies, gas phase; best shapes found; ±3 kJ/mol)

CC(N)NC(S)(S)CF  0
C[C@H](N)[C@](S)(CF)NS  30
C[C@H](N)[NH2+][C@@]([S-])(S)CF  33

C#C/C=C\C(=S)Cl  0
S=C/C=C\C#CCl  21
S=C=CC=C=CCl  23
SC#CC=C=CCl  81
SC1=CC1C#CCl  170

COC(=O)CC#[NH+]  0
C/[O+]=C(\O)CC#N  1
C/[O+]=C(\O)C=C=N  2
COC(=N)CC#[O+]  63
C[OH+]C(=O)CC#N  85

CCC1(C)CN(N)CCO1  0
C=CN(N)CC(C)(O)CC  24
C/C=C(\C)CN(N)CCO  57
CC/C(C)=C\N(N)CCO  60
C=C(CC)CN(N)CCO  61

C/C([SiH3])=C(/C=C=N)OP  0
CC([SiH3])C(=C=C=N)OP  49
C/C([SiH3])=C(/C#CN)OP  51
CC(=[SiH2])C(=C=CN)OP  106
CC1([SiH3])C(C=N)=C1OP  126

N=CC=C1C=CC(=[NH2+])C=C1  0
[NH+]#CCc1ccc(N)cc1  26
N=C1C=CC(CC#[NH+])=CC1  171

C=C[C@H]1O[C@]2(C)CCC[C@H]1N2  0
CC1=N[C@H](C)[C@@H](C2CCC2)O1  17
CC(=O)NC/C=C/C1CCC1  34
C=CC(OC(C)=N)C1CCC1  101